Easiest reactions found, calculated (electronic energies, gas phase; closed-shell steps only)

**CC1=C(C#N)CCC1=S**
  C=C1C(=S)CCC1=C=N   barrier 69.4 ± 0.6 kcal/mol, energy change 33.7 ± 0.6 kcal/mol
  CC1=C(S)CC=C1C#N   barrier 73.9 ± 0.6 kcal/mol, energy change 6.4 ± 0.6 kcal/mol
  C=C1C(=S)CCC1C#N   barrier 96.7 ± 0.6 kcal/mol, energy change 10.6 ± 0.6 kcal/mol
  CC1=C(C#[NH+])CC=C1[S-]   barrier 105.4 ± 0.6 kcal/mol, energy change 52.5 ± 2.1 kcal/mol